Loss of hydrogen cyanide, calculated barrier and reaction energy (electronic energies, gas phase; products apart; closed-shell steps only; from a machine-learned potential, ±0.6 kcal/mol)

(barrier, reaction energy; kcal/mol)
C[C@@H]1C[C@H]1/C(O)=C\OC=N → C#N.C[C@@H]1C[C@H]1[C@@H](O)C=O: 42, 1
CC(C)(S)OC=N → C#N.CC(C)(O)S: 66, 10
C/C(=C/CN)OC#N → C#N.CC(=O)/C=C/N: 44, -12
CC(S)(C#N)CN → C#N.CC(=S)CN: 81, 25
C=NC/C(=N/C)C(=C)Cl → C#N.C=C(Cl)C(=C)NC: 45, -1
C=C[C@@H](C[C@@H](C)N)N=C → C#N.C/C=C\CC(C)N: 50, 1